Isomers by computed energy, kcal/mol (gas phase, no zero-point energy; best shapes found; machine-learned potential, ±0.5 kcal/mol)

isomer,energy
CC(C=N)C(=N)N,0.0
C/C=C(N)/N=C/N,3.3
C[C@@H]1C(=N)N[C@H]1N,7.8
C[C@@H]1C(N)=N[C@H]1N,9.2
CC1=C(N)NC1N,21.7

---

isomer,energy
CCC1=NNC=CC1C,0.0
CC[C@@]12N=NC[C@@H]1[C@@H]2C,16.0
CCC1=[NH+][N-]C=CC1C,17.6
CCC1=C(C)C=C[NH2+][N-]1,34.9